Calculated relative energies of isomers, kcal/mol (gas phase, no zero-point energy; best shapes found; machine-learned potential, ±0.5 kcal/mol)

O[Si]1(O)COCC(Br)S1  0.0
O[Si](O)(S)CO/C=C/Br  14.5
O[Si]1(O)COC[CH-][S+]1Br  25.0
[O-][Si]1(O)COCC(Br)[SH+]1  43.3
[O-][Si@]1([OH2+])COC[C@@H](Br)S1  43.5

---

N=C1C[C@H]2C[C@H]2O1  0.0
NC1=C[C@H]2C[C@H]2O1  9.8
NC(=O)CC1C=C1  20.8
N=C(O)CC1C=C1  30.8
N/C(O)=C\C1C=C1  43.2
C=C(N)OC1C=C1  48.1

---

CS[C@]1(C)S[C@]12CCCO2  0.0
CSC(C)(S)C1=CCCO1  4.0
CSC(C)(S)C(=O)C1CC1  4.6

---

BrCC1C=[O+]C1  0.0
C=[O+]/C=C\CBr  10.3
C1O[C@H]1[C@@H]1C[Br+]1  18.7